Easiest reactions found, calculated (gas phase, electronic energies; products apart; ±0.09 eV)

reaction, barrier, reaction energy (eV)
CCC(Br)(N=S)N=C=O -> CCc1nc(=O)sn1Br | 0.46 | -0.50
CCC(Br)(N=S)N=C=O -> CCn1sc(=O)nc1Br | 1.32 | -1.23
CCC(Br)(N=S)N=C=O -> CC/C(Br)=N/SOC#N | 1.58 | 0.55
CCC(Br)(N=S)N=C=O -> C=C.O=C=N/C(Br)=N\S | 1.82 | 0.43
CCC(Br)(N=S)N=C=O -> C/C=C(/Br)N=S.N#CO | 2.78 | 2.05